Calculated relative energies of isomers, kJ/mol (gas phase, no zero-point energy; best shapes found; from a machine-learned potential, ±2 kJ/mol)

C=C(C)CSC(=O)S  0
CC1COC(=S)SC1  5
S[C@@]12C[C@@H](CO1)CS2  13
C=C(C)CSC(O)=S  25
CC(C=O)CSC=S  27
C=C(C)COC(=S)S  61
CC(C=S)COC=S  83

---

CSC1=C[C@@]2(Cl)CC[C@]1(C)O2  0
C=C1OC(Cl)(CC)C=C1SC  3
CSC1=C(C)CC[C@@]2(Cl)O[C@@H]12  32
C=C[C@]1(C)OC(Cl)=C[C@H]1SC  49

---

N=CC([O-])(O)O  0
N=CC([O-])OO  289
[NH-]C(C=O)OO  349
N=[C-]C(O)OO  456

---

CC1=NCN(C=S)C1  0
C=NC(C)CN=C=S  47
CC1C=NC(=S)CN1  58
C=NC(=S)C/N=C/C  118

---

BNCN(C)OC(=O)Br  0
BN1CN(C)OC1(O)Br  41
[BH2-]=NC[NH+](C)OC(=O)Br  225

---

CC(C)=C1CCC2(CO2)O1  0
C=C(CO)OC(=C)C(=C)C  47
C=C(C)C(=C)OC1(C)CO1  71

---

C=CC(Cl)C(=O)O  0
OC1(Cl)C=CCO1  43
O=C(Cl)/C=C\CO  44

---

C=C/C(O)=C(/CCl)C(C)=O  0
C=C1OC(C)=C(CCl)C1O  8
CC1=C(CCl)[C@@H]2O[C@]2(C)O1  32
C=C1O[C@@]2(C)[C@H](O)[C@@]12CCl  154

---

C[C@@H]1C[C@H](CF)CO1  0
C=C(CF)CC(C)O  38
C=CCC(CO)CF  56

---

NC1=C(CF)CC(=O)CC1  0
N=C1CC[C@@]2(O)C[C@@]12CF  78
C=C/C(N)=C(/CF)CC=O  110